Calculated barriers (electronic energies, gas phase; closed-shell steps only)

{"reactant": "N=CCC1CCCCO1", "reactions_kj_mol": [{"product": "N=CC/C=C/CCCO", "barrier": 348, "error": 3}, {"product": "C=CCCC(O)CC=N", "barrier": 358, "error": 3}, {"product": "N=CCCCCCC=O", "barrier": 390, "error": 9}, {"product": "C#N.CC1CCCCO1", "barrier": 426, "error": 3, "type": "loss of hydrogen cyanide"}]}

---

{"reactant": "C[C@@]12C=CC[C@@H]1CO2", "reactions_kj_mol": [{"product": "C=O.CC1=CCC=C1", "barrier": 199, "error": 2, "type": "retro-[2+2] cycloaddition"}, {"product": "CC1=CC=CC1CO", "barrier": 217, "error": 2}, {"product": "C=CC/C=C\\C(C)=O", "barrier": 256, "error": 1}]}

---

{"reactant": "CC(C)CC(=N)[O-]", "reactions_kj_mol": [{"product": "C[C-](C)CC(N)=O", "barrier": 159, "error": 2, "type": "[1,4] hydrogen shift"}, {"product": "CC(C)C.N#C[O-]", "barrier": 225, "error": 2}, {"product": "CC(C)/C=C(/[NH-])O", "barrier": 230, "error": 2, "type": "[1,3] hydrogen shift"}, {"product": "CC(C)/C=C(/N)[O-]", "barrier": 231, "error": 2, "type": "[1,3] hydrogen shift"}, {"product": "C=C([NH-])O.C=CC", "barrier": 262, "error": 2, "type": "loss of propene"}]}